Loss of hydrogen bromide: 15 computed examples (electronic energies, gas phase; products apart; closed-shell steps only; machine-learned potential)

(barrier, reaction energy; kcal/mol)
CC#CC(Br)CO | Br.C=C=C=CCO | 57.3 ± 0.5 | 31.6 ± 0.6
OCCC(Br)CO | Br.O/C=C/CCO | 55.9 ± 0.5 | 20.0 ± 0.5
C[C@@]1(O)[C@H](Br)C[C@@H]1F | Br.C[C@@]1(O)C=C[C@@H]1F | 58.4 ± 0.6 | 24.8 ± 0.6
C[Si](C)(C)C(Br)CO | Br.C[Si](C)(C)CC=O | 48.4 ± 0.6 | 7.7 ± 0.6
OCC(Br)C1CCC1 | Br.O/C=C/C1CCC1 | 54.0 ± 0.6 | 20.3 ± 0.6
OCC(Br)CO | Br.OCC1CO1 | 54.7 ± 0.4 | 32.6 ± 0.5
CC/C=C(C)\C(Br)=C\C(=O)Cl | Br.C/C=C\C(C)=C=CC(=O)Cl | 56.0 ± 0.8 | 26.4 ± 0.8
OCC(Br)CO | Br.O=CCCO | 53.7 ± 0.4 | 9.7 ± 0.5
C/C(F)=C(\S)CBr | Br.C=C(F)C(=C)S | 49.1 ± 0.5 | 21.5 ± 0.5
O=C(O)CC(Br)CO | Br.O=C(O)C/C=C/O | 59.3 ± 0.6 | 19.6 ± 0.6
C[C@@H](ON)[C@H](Br)[C@@](C)(N)Br | Br.C=C(N)[C@@H](Br)[C@@H](C)ON | 23.6 ± 0.7 | 20.2 ± 0.7
CC(C)(C)C(Br)CO | Br.CC(C)(C)CC=O | 56.6 ± 0.6 | 10.7 ± 0.6
OCC(Br)CO | Br.O/C=C\CO | 51.9 ± 0.4 | 17.1 ± 0.4
OCC(Br)OC(F)(F)F | Br.O/C=C/OC(F)(F)F | 54.4 ± 0.7 | 20.8 ± 0.6
OCC(Cl)Br | Br.O=CCCl | 66.4 ± 0.4 | 10.1 ± 0.4